Calculated reactions, lowest barriers found (electronic energies, gas phase; relative to the pair in contact; products in contact; ±0.8 kcal/mol)

Reactions of CN(C)C1CS1.[C-]#N
  CN(C)C([S-])CC#N   ΔE = -26.6 kcal/mol, barrier 12.4 kcal/mol
Reactions of CC(=O)[O-].c1coc(C2CS2)c1
  CC(=O)OCC([S-])c1ccco1   ΔE = -1.9 kcal/mol, barrier 14.1 kcal/mol
  CC(=O)O.[O-]/C=C\C=C=C1CS1   ΔE = 43.0 kcal/mol, barrier 50.8 kcal/mol